Computed barriers and reaction energies (gas phase, no zero-point energy; products apart; machine-learned potential, ±0.6 kcal/mol)

reactant: C[C@@]1(N)C[BH2-][NH2+:2][C@@:1]1(C)[OH:3]
product: CC1(N)C[BH2-][NH+:2]=[C:1]1C.[OH2:3]
bonds: broken C1–O3, N2–H4; formed O3–H4
barrier: 48.3 kcal/mol
reaction energy: +6.0 kcal/mol

reactant: C[C@]1(N)[C@](C)(O)[NH2+:3][BH2-:1][CH2:2]1
product: CC(N)(C(C)(O)[NH:3][BH2:1])[CH3:2]
bonds: broken B1–C2, N3–H4; formed C2–H4
barrier: 59.3 kcal/mol
reaction energy: -9.8 kcal/mol

reactant: C[C@@]1(N)C[BH2-][NH2+][C@@:1]1([CH3:2])[OH:3]
product: CC1(N)C[BH2-][NH2+][C:1]1=[CH2:2].[OH2:3]
bonds: broken C1–O3, C2–H4; formed O3–H4
barrier: 72.0 kcal/mol
reaction energy: +18.2 kcal/mol

reactant: C[C@@]1(N)C[BH2-][NH2+][C@@:1]1([CH3:2])[OH:3]
product: CC1(N)C[BH2-][NH2+][C:1]1=[O:3].[CH4:2]
bonds: broken C1–C2, O3–H4; formed C2–H4
barrier: 85.9 kcal/mol
reaction energy: +8.8 kcal/mol

reactant: C[C@@]1(N)C[BH2-][NH2+:3][C@:1]1(O)[CH3:2]
product: CC1(N)C[BH2-][NH+:3]=[C:1]1O.[CH4:2]
bonds: broken C1–C2, N3–H4; formed C2–H4
barrier: 90.2 kcal/mol
reaction energy: +10.6 kcal/mol


reactant: CC1=C[CH2:4][N:3]([CH2:2]N=[CH2:1])O1
product: Cc1c[cH:4][n:3]o1.N([CH3:1])=[CH2:2]
bonds: broken C2–N3, C4–H5; formed C1–H5
barrier: 33.7 kcal/mol
reaction energy: -12.3 kcal/mol

reactant: C[C:4]1=C[CH2:3]N(C[N:2]=[CH2:1])O1
product: C[C:4]12C=[CH:3]N(C[NH:2][CH2:1]1)O2
bonds: broken C3–H5; formed C1–C4, N2–H5
barrier: 48.8 kcal/mol
reaction energy: -11.1 kcal/mol

reactant: C[C:4]1=[CH:3]CN([CH2:2]N=[CH2:1])O1
product: C[C:4]12ON(C[CH2:3]1)[CH:2]=N[CH2:1]2
bonds: broken C2–H5; formed C1–C4, C3–H5
barrier: 65.7 kcal/mol
reaction energy: -23.1 kcal/mol


reactant: C[C@H]1S[C@@H](N)[C@@](C)(O)[C@@H:2]([OH:3])[O:1]1
product: C[C@@H](S[C@@H](N)[C@@](C)(O)[CH:2]=[O:3])[OH:1]
bonds: broken O1–C2, O3–H4; formed O1–H4
barrier: 45.2 kcal/mol
reaction energy: +6.8 kcal/mol

reactant: C[C@@]1(O)[C@H](N)S[C@H:2]([CH3:1])[O:3][C@@H]1O
product: C[C@](O)(C(O)[OH:3])[C@H](N)S[CH:2]=[CH2:1]
bonds: broken C1–H4, C2–O3; formed O3–H4
barrier: 71.5 kcal/mol
reaction energy: +12.5 kcal/mol

reactant: C[C@]1(O)[C@@H](O)O[C@@H:2]([CH3:1])[S:3][C@H]1N
product: C[C@](O)([C@@H](O)O[CH:2]=[CH2:1])[C@H](N)[SH:3]
bonds: broken C1–H4, C2–S3; formed S3–H4
barrier: 71.8 kcal/mol
reaction energy: +18.1 kcal/mol

reactant: C[C@@H]1O[C@H](O)[C@:1](C)([OH:2])[C@H:3](N)S1
product: C[C@H](O[C@H](O)[C:1](C)=[O:2])S[CH2:3]N
bonds: broken C1–C3, O2–H4; formed C3–H4
barrier: 91.7 kcal/mol
reaction energy: +8.6 kcal/mol

reactant: C[C@@H]1O[C@H:1]([OH:2])[C@](C)([OH:3])[C@H](N)S1
product: C[C@@H]1O[C:1][C@](C)([OH:3])[C@H](N)S1.[OH2:2]
bonds: broken C1–O2, C1–H4, O3–H5; formed O2–H5, O3–H4
barrier: 99.0 kcal/mol
reaction energy: +70.8 kcal/mol